Lowest calculated barriers found (gas phase, electronic energies; relative to separate molecules; products apart, ions in contact; from a machine-learned potential)

reaction, reaction energy, barrier (eV)
C/C=N/C(=O)F.OC1=CC=C=N1>>C=C/N=C(\[O-])F.OC1=[N+]=C=CC1  0.31 ± 0.09  1.52 ± 0.09
C=CC(=C)OC.C=CCCCl>>COC1=CCCC(CCCl)C1  -1.83 ± 0.03  1.11 ± 0.03
C=CC(=C)OC.C=CCCCl>>C=C(OC)C(C)C/C=C/CCl  -1.06 ± 0.03  1.77 ± 0.03
C=CC(=C)OC.C=CCCCl>>C=CC(C)(C/C=C\CCl)OC  -0.74 ± 0.03  1.85 ± 0.03
C=CC(=C)OC.C=CCCCl>>C=CC(C)(C/C=C/CCl)OC  -0.77 ± 0.03  1.89 ± 0.09
C#CC(N)F.ON1N=C(Br)N1>>C=C(C(N)F)N1C(Br)=NN1O  -1.65 ± 0.03  1.67 ± 0.03
C#CC(N)F.ON1N=C(Br)N1>>NC(F)=C=CN1C(Br)NN1O  -0.76 ± 0.03  1.77 ± 0.04
C=CN(O)CPF>>C/C=[N+](\[O-])CPF  -0.38 ± 0.02  1.26 ± 0.02
C=CN(O)CPF>>ON1CCP(F)C1  -1.18 ± 0.02  1.54 ± 0.02
C=CN(O)CPF>>C/C=N\O.C=PF  -0.05 ± 0.02  1.83 ± 0.02
C=CN(O)CPF>>CC1N(O)CP1F  -0.57 ± 0.02  1.92 ± 0.02
C=CN(O)CPF>>C=C/N=C/PF.O  -1.05 ± 0.02  2.51 ± 0.02
C=CN(O)CPF>>C=C/N=C\PF.O  -0.97 ± 0.02  2.67 ± 0.02
C=CN(O)CPF>>C=CN=C.OPF  -1.59 ± 0.02  2.80 ± 0.09
CC/C=C(/CC(=O)S)P(O)S>>CC/C=C(/CC(O)=S)P(O)S  0.12 ± 0.03  1.52 ± 0.03
CC/C=C(/CC(=O)S)P(O)S>>CC/C=C(/CC(=O)S)P=O.S  1.32 ± 0.03  1.83 ± 0.03
CC/C=C(/CC(=O)S)P(O)S>>CC/C=C1/CC(=O)OP1S.S  0.13 ± 0.03  1.98 ± 0.03
CC/C=C(/CC(=O)S)P(O)S>>CC[C@@H]1OC(=S)C[C@H]1P(O)S  -0.21 ± 0.03  2.55 ± 0.09
CC/C=C(/CC(=O)S)P(O)S>>CC/C=C/CC(=O)S.O=PS  0.69 ± 0.03  2.61 ± 0.03
CC/C=C(/CC(=O)S)P(O)S>>CC/C=C(/C)P(O)S.O=C=S  -0.21 ± 0.03  3.12 ± 0.03
CC/C=C(/CC(=O)S)P(O)S>>CC/C=C(/C(S)C=O)P(O)S  0.58 ± 0.03  3.27 ± 0.03
C=CC(=C)CBr.CC(C)C(O)S>>C=C[C@@](C)(CBr)S[C@@H](O)C(C)C  -0.83 ± 0.04  1.88 ± 0.09
C=CC(=C)CBr.CC(C)C(O)S>>C=C[C@@](C)(CBr)O[C@@H](S)C(C)C  -0.47 ± 0.04  2.29 ± 0.04
C=CC(=C)CBr.CC(C)C(O)S>>C=C[C@@H](CBr)CO[C@H](S)C(C)C  -0.52 ± 0.04  2.54 ± 0.04